Computed reactant, transition state and product (electronic energies, gas phase; ±1.2 kJ/mol)

[O-]OCS → C1OO1.[SH-]

Reactant (Å):
C -0.02 0.31 0.10
O -0.92 -0.17 -0.81
O -1.13 1.04 -1.65
S 0.47 -1.04 1.27
H 0.88 0.70 -0.38
H -0.44 1.09 0.75
H 1.08 -1.80 0.35

Transition state (Å), 49 kJ/mol above it:
C -0.15 0.44 -0.09
O -1.17 -0.26 -0.60
O -1.26 1.05 -1.35
S 0.76 -1.05 1.45
H 0.78 0.49 -0.64
H -0.35 1.15 0.69
H 1.24 -1.87 0.50

Product (Å), at -17 kJ/mol:
C -0.68 0.29 -0.40
O -1.76 -0.28 -1.06
O -1.26 1.11 -1.37
S 1.81 -0.40 1.86
H 0.30 -0.11 -0.62
H -0.83 0.57 0.63
H 2.26 -1.24 0.91

Changing bonds at start, saddle and product (Å; atoms numbered as listed): C1–S4 1.84, 2.33, 3.43; C1–O3 2.21, 1.78, 1.40